Calculated reactions, lowest barriers found (gas phase, no zero-point energy; products apart, ions in contact; closed-shell steps only; machine-learned potential)

Reactions of C=C=C(CS)/N=C/CO

| product | barrier (kcal/mol) | reaction energy (kcal/mol) | kind |
|---|---|---|---|
| C=C1C(CS)=NC1CO | 32.4 ± 0.6 | -9.3 ± 0.6 | ring closure (ring of 4) |
| C#C/C(CS)=N\CCO | 44.1 ± 0.6 | 1.1 ± 0.6 | [1,5] hydrogen shift |
| CC#CCS.N#CCO | 47.8 ± 0.6 | 5.6 ± 0.6 |  |
| C=C/C(CS)=N\C=C/O | 59.6 ± 0.6 | -21.3 ± 0.6 | [1,5] hydrogen shift |

* * *

Reactions of CCOC1=C(C)C(F)=C=C1

| product | barrier (kcal/mol) | reaction energy (kcal/mol) | kind |
|---|---|---|---|
| C=C.CC1C(=O)C=C=C1F | 40.0 ± 2.1 | 1.6 ± 2.1 | loss of ethylene |
| CCOC1=C=CC(F)=C1C | 59.4 ± 2.2 | -3.4 ± 2.1 | [1,5] hydrogen shift |
| CCOC1=CC(F)=C=C1C | 63.0 ± 2.1 | -2.5 ± 2.1 | [1,5] shift of a group |

* * *

Reactions of CO[C@H](C)[C@@H](F)Cl

| product | barrier (kcal/mol) | reaction energy (kcal/mol) | kind |
|---|---|---|---|
| CO/C(C)=C/F.Cl | 61.6 ± 0.5 | 17.4 ± 0.5 | loss of hydrogen chloride |
| CO/C(C)=C\Cl.F | 69.1 ± 0.5 | 12.4 ± 0.5 | loss of hydrogen fluoride |
| C=CC(F)Cl.CO | 71.3 ± 0.5 | 19.3 ± 0.5 | loss of methanol |
| C/C=C(\F)Cl.CO | 75.1 ± 0.5 | 18.7 ± 0.5 | loss of methanol |
| CO[C@@H](Cl)[C@@H](C)F | 75.5 ± 0.5 | -5.0 ± 0.5 |  |
| C[C@H]1OC[C@H]1Cl.F | 97.2 ± 2.1 | 11.6 ± 0.5 | loss of hydrogen fluoride |

* * *

Reactions of CC[C@]12N[C@@]1(C)[C@H]2[C@@H](C)F

| product | barrier (kcal/mol) | reaction energy (kcal/mol) | kind |
|---|---|---|---|
| CC/C(=C\C(C)F)C(C)=N | 27.7 ± 0.8 | -43.1 ± 0.7 |  |
| C/C=C1\N[C@@]1(C)C[C@@H](C)F | 87.1 ± 0.7 | -18.4 ± 0.7 |  |
| C=CN/C(=C\C(C)F)CC | 89.1 ± 0.7 | -33.9 ± 0.7 |  |

* * *

Reactions of CNC(S)CC#CCl

| product | barrier (kcal/mol) | reaction energy (kcal/mol) | kind |
|---|---|---|---|
| C[NH2+]C([S-])CC#CCl | 30.0 ± 0.6 | 18.1 ± 0.6 | [1,3] hydrogen shift |
| C=C=CCl.CNC=S | 40.1 ± 0.6 | 0.5 ± 0.6 |  |
| C/N=C\CC#CCl.S | 40.8 ± 0.6 | 19.3 ± 0.6 | loss of hydrogen sulfide |
| C/N=C/S.C=C=CCl | 47.1 ± 0.6 | 12.2 ± 0.6 |  |
| CNC1CC(Cl)=CS1 | 56.4 ± 2.1 | -39.6 ± 0.6 |  |

* * *

Reactions of CP1NC[C@H](N)C[C@](C)(N)O1

| product | barrier (kcal/mol) | reaction energy (kcal/mol) | kind |
|---|---|---|---|
| C/P=N/C[C@H](N)C[C@](C)(N)O | 59.1 ± 0.8 | 34.0 ± 0.8 |  |
| CP1NC=CCC(C)(N)O1.N | 76.6 ± 0.8 | 13.0 ± 0.8 | loss of ammonia |
| C=C(N)OP(C)NCC(C)N | 89.0 ± 0.8 | 16.8 ± 0.8 |  |
| CC(=N)OP(C)NCC(C)N | 90.7 ± 0.8 | 3.6 ± 0.8 |  |

* * *

Reactions of C[C@H](CN)[C@@](O)(Br)CC#N

| product | barrier (kcal/mol) | reaction energy (kcal/mol) | kind |
|---|---|---|---|
| Br.CC(CN)C(=O)CC#N | 36.0 ± 0.7 | 10.8 ± 0.7 | loss of hydrogen bromide |
| Br.C/C(CN)=C(/O)CC#N | 47.0 ± 0.7 | 23.3 ± 0.7 | loss of hydrogen bromide |
| C=C=N.CC(CN)C(=O)Br | 52.5 ± 0.7 | 34.4 ± 0.7 |  |
| CC(C[NH3+])/C(O)=C\C#N.[Br-] | 63.2 ± 0.7 | 0.7 ± 0.7 | loss of bromide |
| CC#N.CC(CN)C(=O)Br | 90.4 ± 0.7 | 6.5 ± 0.7 |  |

* * *

Reactions of C=CC(=C=NC)OCC(=O)F

| product | barrier (kcal/mol) | reaction energy (kcal/mol) | kind |
|---|---|---|---|
| C=CC(=O)/C(=N/C)OC(=C)F | 33.9 ± 0.8 | -6.7 ± 0.8 | [3,3] sigmatropic shift |
| CN=C=C1OCC(=O)CC1F | 41.0 ± 0.8 | -4.5 ± 0.8 |  |
| CC/C=C(\C#N)OCC(=O)F | 44.6 ± 2.1 | -32.6 ± 0.8 | [1,5] shift of a group |
| C=CC(C)(C#N)OCC(=O)F | 45.1 ± 2.1 | -30.0 ± 0.8 | [1,3] shift of a group |
| C/N=C1\OC2(F)CC=C1OC2 | 64.5 ± 0.8 | 36.5 ± 0.8 |  |
| C/C=C(/OCC(=O)F)C1=NC1 | 69.6 ± 0.8 | 3.5 ± 0.8 |  |
| C=CC(=C=NC)O/C=C(/O)F | 79.7 ± 0.8 | 25.4 ± 0.8 | [1,3] hydrogen shift |

* * *

Reactions of COC1=CC(N)=C(C)C1C

| product | barrier (kcal/mol) | reaction energy (kcal/mol) | kind |
|---|---|---|---|
| COC1C=C(N)C(C)=C1C | 36.4 ± 0.7 | 4.5 ± 0.7 | [1,5] hydrogen shift |
| COC1(C)C=C(C)C(N)=C1 | 48.4 ± 0.7 | 4.0 ± 0.7 | [1,5] shift of a group |
| CO[C@]12C=C(N)[C@H](C)[C@H]1C2 | 71.2 ± 0.7 | 14.5 ± 0.7 |  |
| CO[C@H]1C=C(N)[C@]2(C)C[C@H]12 | 79.6 ± 0.7 | 12.8 ± 0.7 |  |
| CO[C@]12CC(=N)[C@@]1(C)[C@H]2C | 85.9 ± 0.8 | 31.3 ± 0.7 |  |
| CO[C@]12CC(=N)[C@@]1(C)[C@@H]2C | 86.5 ± 0.8 | 31.6 ± 0.7 |  |

* * *

Reactions of C=CC(=O)C(C)(O)O

| product | barrier (kcal/mol) | reaction energy (kcal/mol) | kind |
|---|---|---|---|
| C=CC(=O)C(C)=O.O | 44.2 ± 0.3 | 10.8 ± 0.3 | loss of water |
| CC(=O)O.CC=C=O | 55.8 ± 0.3 | 2.4 ± 0.3 | loss of acetic acid |
| C=C.CC(=O)O.[C-]#[O+] | 63.8 ± 0.4 | 5.5 ± 0.3 |  |
| C=C(O)O.CC=C=O | 71.2 ± 0.3 | 29.3 ± 0.3 |  |
| C[C@H]1O[C@@](C)(O)C1=O | 74.6 ± 0.3 | 8.6 ± 0.3 |  |
| C=CC(=O)C(=C)O.O | 75.0 ± 0.3 | 14.9 ± 0.3 | loss of water |
| C=C=C(O)C(C)(O)O | 77.3 ± 0.3 | 26.1 ± 0.3 | [1,3] hydrogen shift |
| C.C=CC(=O)C(=O)O | 87.5 ± 0.3 | 1.1 ± 0.3 | loss of methane |

* * *

Reactions of CO/C(C(C)=O)=C1\CC1(O)[SiH3]

| product | barrier (kcal/mol) | reaction energy (kcal/mol) | kind |
|---|---|---|---|
| C=C1C(OC)=C(C)OC1(O)[SiH3] | 26.9 ± 0.8 | -16.2 ± 0.8 | [1,5] shift of a group |
| CO/C(C1=C(O)C1)=C(\C)O[SiH3] | 39.3 ± 0.8 | 5.7 ± 0.8 | [1,5] shift of a group |
| COC1=C(C)O[SiH2][C@]2(O)C[C@@H]12 | 45.9 ± 0.9 | -19.4 ± 0.8 |  |
| COC1=C2C[C@]2([SiH3])O[C@@]1(C)O | 61.2 ± 0.8 | 22.1 ± 0.8 |  |
| CO/C(=C\CC(=O)[SiH3])C(C)=O | 70.6 ± 0.8 | -18.1 ± 0.8 |  |

* * *

Reactions of CC/N=C(\C=N\OC)CF

| product | barrier (kcal/mol) | reaction energy (kcal/mol) | kind |
|---|---|---|---|
| C/C=N\C(=C/NOC)CF | 35.9 ± 0.7 | 10.2 ± 0.7 | [1,5] hydrogen shift |
| C=C(/C=N/OC)/N=C\C.F | 86.4 ± 0.7 | 6.5 ± 0.7 | loss of hydrogen fluoride |